Calculated reaction path (gas phase, no zero-point energy; ±0.03 eV)

C/C(N)=C1\COC1=S → CC(=N)C1=C(S)OC1 ([1,5] hydrogen shift)

15
reactant, positions in Å
C -0.99 -0.89 1.39
C -0.57 0.21 0.46
N -1.18 1.40 0.60
C 0.39 0.03 -0.48
C 1.33 -1.02 -1.00
O 1.82 -0.01 -1.95
C 0.95 0.93 -1.45
S 0.76 2.47 -1.91
H -2.06 -1.05 1.32
H -0.48 -1.82 1.15
H -0.75 -0.62 2.42
H -0.92 2.16 -0.01
H -1.90 1.53 1.28
H 2.14 -1.34 -0.35
H 0.89 -1.86 -1.54

15
transition state, 1.02 eV above the reactant
C -1.09 -0.84 1.47
C -0.63 0.22 0.51
N -1.12 1.42 0.49
C 0.40 -0.05 -0.43
C 1.35 -1.08 -0.98
O 1.82 -0.03 -1.92
C 0.92 0.81 -1.35
S 0.57 2.44 -1.69
H -2.17 -0.94 1.42
H -0.64 -1.80 1.25
H -0.82 -0.56 2.49
H -0.42 2.27 -0.60
H -1.85 1.58 1.17
H 2.18 -1.39 -0.35
H 0.93 -1.91 -1.54

15
product, 0.89 eV relative to the reactant
C -1.11 -1.01 1.34
C -0.78 0.18 0.48
N -1.44 1.28 0.45
C 0.38 0.07 -0.36
C 1.48 -0.91 -0.71
O 2.00 0.11 -1.65
C 0.96 0.91 -1.25
S 0.69 2.50 -1.85
H -2.00 -0.81 1.94
H -1.29 -1.88 0.72
H -0.28 -1.24 2.01
H -0.39 2.61 -1.04
H -2.23 1.25 1.09
H 2.22 -1.12 0.05
H 1.20 -1.80 -1.27

Changing bonds at start, saddle and product (Å; atoms numbered as listed): N3–H12 1.01, 1.55, 2.25; S8–H12 2.55, 1.48, 1.35


CC(C)[C@](N)(O)[C@H](N)O → CC(C)C(N)(O)C=O.N (loss of ammonia)

23
reactant, positions in Å
C 0.40 -1.65 -1.16
C -0.32 -0.98 0.01
C -1.78 -1.44 0.04
C -0.23 0.55 -0.04
N -0.86 1.11 1.13
O -0.84 0.96 -1.26
C 1.22 1.05 -0.04
N 1.98 0.76 1.15
O 1.12 2.46 -0.19
H 1.47 -1.46 -1.16
H -0.01 -1.29 -2.11
H 0.25 -2.73 -1.11
H 0.15 -1.29 0.94
H -1.82 -2.53 0.02
H -2.32 -1.06 -0.83
H -2.30 -1.11 0.94
H -0.77 2.12 1.10
H -1.84 0.89 1.14
H -0.61 1.89 -1.38
H 1.75 0.64 -0.90
H 2.47 -0.12 1.07
H 1.35 0.71 1.95
H 1.94 2.82 0.16

23
transition state, 1.60 eV above the reactant
C 0.31 -1.68 -1.23
C -0.35 -1.00 -0.03
C -1.82 -1.43 0.04
C -0.23 0.53 -0.09
N -0.77 1.11 1.13
O -0.88 0.98 -1.26
C 1.21 1.06 -0.20
N 1.92 1.03 1.15
O 1.24 2.42 -0.37
H 1.39 -1.55 -1.24
H -0.09 -1.28 -2.16
H 0.11 -2.75 -1.20
H 0.15 -1.32 0.89
H -1.89 -2.51 0.05
H -2.36 -1.06 -0.82
H -2.31 -1.07 0.94
H -0.70 2.12 1.03
H -1.76 0.89 1.21
H -0.51 1.87 -1.41
H 1.79 0.49 -0.93
H 2.79 0.53 1.19
H 1.27 0.78 1.90
H 1.90 2.18 0.83

23
product, 0.34 eV relative to the reactant
C 0.24 -1.29 -1.74
C -0.24 -0.79 -0.38
C -1.56 -1.46 -0.01
C -0.38 0.74 -0.40
N -0.72 1.22 0.93
O -1.32 1.14 -1.37
C 0.97 1.36 -0.73
N 2.10 0.36 2.34
O 1.10 2.11 -1.67
H 1.21 -0.87 -2.01
H -0.47 -1.03 -2.52
H 0.35 -2.38 -1.72
H 0.51 -1.02 0.37
H -1.44 -2.54 -0.07
H -2.34 -1.17 -0.71
H -1.88 -1.22 1.00
H -0.91 2.22 0.88
H -1.58 0.78 1.24
H -0.85 1.74 -1.97
H 1.80 1.10 -0.06
H 2.12 -0.43 2.97
H 1.13 0.64 2.25
H 2.58 1.11 2.81

Changing bonds at start, saddle and product (Å; atoms numbered as listed): C7–N8 1.44, 1.52, 3.43; O9–H23 0.96, 1.39, 4.83; N8–H23 2.29, 1.20, 1.01